Computed reactions and their energies (gas phase, electronic energies; products apart; closed-shell steps only; ±3 kJ/mol)

reaction, reaction energy (kJ/mol)
C[C@@H](CS)[C@H](S)[C@@](C)(N)ON>>C[C@@H](CS)[C-](S)[C@@](C)([NH3+])ON,+248
C[C@@H](CS)[C@H](S)[C@@](C)(N)ON>>C=C(N)ON.CC(CS)CS,+103
C[C@@H](CS)[C@H](S)[C@@](C)(N)ON>>CC(N)(C=S)ON.CCCS,+93
C[C@@H](CS)[C@H](S)[C@@](C)(N)ON>>C.C[C@@H](CS)[C@H](S)C(=N)ON,+38